Calculated relative energies of isomers, kcal/mol (electronic energies, gas phase; best shapes found; machine-learned potential, ±0.7 kcal/mol)

CC(=O)[C@H]1C(=O)OC[C@@H]1S < CC(=O)[C@H]1C(=O)S[C@H]1CO < CC(=O)C1=C(O)OCC1S < CC(=O)[C@@H](C=O)[C@@H](S)C=O < CC(=O)[C@@H]1[C@@H]2CO[C@@]1(O)S2 < C[C@@]1(O)S[C@H]2COC(=O)[C@@H]21 < C=C1O[C@@]2(O)OC[C@H](S)[C@@H]12
0.0, 12.8, 14.9, 22.9, 31.4, 33.5, 34.8